Calculated barriers (gas phase, no zero-point energy; closed-shell steps only; machine-learned potential, ±0.8 kcal/mol)

OCOC1=C=CC(O)(F)CO1
→ C=O.O=C1C=CC(O)(F)CO1: Ea = 4.3 kcal/mol  (loss of formaldehyde)
→ C=O.OCOC#C/C=C(\O)F: Ea = 53.1 kcal/mol  (retro-[4+2] cycloaddition)
→ F.O=C1C=C=C(OCO)OC1: Ea = 54.3 kcal/mol  (loss of hydrogen fluoride)
→ C=O.OC1=C=CC(O)(F)CO1: Ea = 54.8 kcal/mol  (loss of formaldehyde)
→ F.OCOC1=C=CC(O)=CO1: Ea = 64.8 kcal/mol  (loss of hydrogen fluoride)
→ C#CC(OCO)OCC(=O)F: Ea = 65.2 kcal/mol


CCN(P)CCO
→ C=CN(P)CC.O: Ea = 71.1 kcal/mol  (loss of water)
→ C=CO.CCNP: Ea = 74.6 kcal/mol
→ C=C.OCCNP: Ea = 74.9 kcal/mol  (loss of ethylene)
→ C=O.CCN(C)P: Ea = 94.2 kcal/mol  (loss of formaldehyde)